Computed reactions, easiest found (gas phase, electronic energies; reactants and products apart)

{
  "reactant": "CC1(F)N=C1N.O/C=N/C(S)Cl",
  "reactions_ev": [
    {
      "product": "C[C@]1(F)[C@@H](N)N1[C@H](O)/N=C(/S)Cl",
      "barrier": 1.73,
      "reaction_energy": -0.56,
      "error": 0.04,
      "type": "addition"
    },
    {
      "product": "C[C@]1(F)C(=N)N1N(CO)[C@@H](S)Cl",
      "barrier": 3.48,
      "reaction_energy": 1.08,
      "error": 0.04,
      "type": "addition"
    }
  ]
}

{
  "reactant": "CC(N)(F)OCF",
  "reactions_ev": [
    {
      "product": "CC(=N)OCF.F",
      "barrier": 1.69,
      "reaction_energy": 0.49,
      "error": 0.02,
      "type": "loss of hydrogen fluoride"
    },
    {
      "product": "C=C(N)OCF.F",
      "barrier": 1.72,
      "reaction_energy": 0.99,
      "error": 0.02,
      "type": "loss of hydrogen fluoride"
    },
    {
      "product": "C=O.CC(=N)F.F",
      "barrier": 1.73,
      "reaction_energy": 1.28,
      "error": 0.02
    },
    {
      "product": "CC(=N)F.OCF",
      "barrier": 2.23,
      "reaction_energy": 0.8,
      "error": 0.02
    },
    {
      "product": "CC(N)=O.FCF",
      "barrier": 3.37,
      "reaction_energy": 0.04,
      "error": 0.02
    },
    {
      "product": "C.N=C(F)OCF",
      "barrier": 4.63,
      "reaction_energy": 0.8,
      "error": 0.02,
      "type": "loss of methane"
    }
  ]
}

{
  "reactant": "CC(C)/N=C/F.CS[C@H]1C[C@H]1N",
  "reactions_ev": [
    {
      "product": "CS[C@H](/C=N/C(C)C)C[C@@H](N)F",
      "barrier": 2.38,
      "reaction_energy": -1.64,
      "error": 0.04
    },
    {
      "product": "CS[C@@H](/C(F)=N\\C(C)C)[C@@H](C)N",
      "barrier": 3.35,
      "reaction_energy": -1.43,
      "error": 0.04
    }
  ]
}

{
  "reactant": "C=C(C)C(N)=C=CCl",
  "reactions_ev": [
    {
      "product": "C#CC(=N)C(=C)C.Cl",
      "barrier": 1.13,
      "reaction_energy": 0.69,
      "error": 0.02,
      "type": "loss of hydrogen chloride"
    },
    {
      "product": "CC1=C(N)/C(=C/Cl)C1",
      "barrier": 1.4,
      "reaction_energy": -0.39,
      "error": 0.03,
      "type": "ring closure (ring of 4)"
    },
    {
      "product": "CC(C)=C(N)C#CCl",
      "barrier": 2.11,
      "reaction_energy": 0.25,
      "error": 0.03,
      "type": "[1,5] hydrogen shift"
    },
    {
      "product": "C=C(C)C(=N)/C=C\\Cl",
      "barrier": 2.13,
      "reaction_energy": -0.65,
      "error": 0.02,
      "type": "[1,3] hydrogen shift"
    }
  ]
}

{
  "reactant": "C/C(=C\\F)CS.CC(C=N)CS",
  "reactions_ev": [
    {
      "product": "C=C(CS)[C@H](F)[C@H](N)[C@H](C)CS",
      "barrier": 1.49,
      "reaction_energy": -0.69,
      "error": 0.04,
      "type": "addition"
    },
    {
      "product": "C[C@H](/C=N\\[C@](C)(CF)CS)CS",
      "barrier": 2.54,
      "reaction_energy": -0.5,
      "error": 0.04,
      "type": "addition"
    }
  ]
}

{
  "reactant": "CC=C=C(C=O)[NH+]1O[BH-]1C",
  "reactions_ev": [
    {
      "product": "C/C=C\\C(C=O)=[NH+]/B(C)[O-]",
      "barrier": 1.29,
      "reaction_energy": -2.83,
      "error": 0.03
    },
    {
      "product": "C.CC=C=C(C=O)NB=O",
      "barrier": 1.77,
      "reaction_energy": -2.72,
      "error": 0.09,
      "type": "loss of methane"
    }
  ]
}